Computed reactions and barriers (gas phase, electronic energies; products apart; closed-shell steps only; from a machine-learned potential)

reactant: O=[C:2]1CN([BH2:1])OC[O:3]1
product: O=[CH:2]CN1OC[O:3][BH:1]1
bonds: broken B1–H4, C2–O3; formed B1–O3, C2–H4
barrier: 2.04 ± 0.02 eV
reaction energy: -0.77 ± 0.02 eV

reactant: B[N:1]1[CH2:2]C(=O)OC[O:3]1
product: B/[N:1]=[CH:2]/C(=O)OC[OH:3]
bonds: broken N1–O3, C2–H4; formed O3–H4
barrier: 2.92 ± 0.09 eV
reaction energy: -1.06 ± 0.03 eV

reactant: BN1C[C:1](=O)[O:2][CH2:3]O1
product: BN(C[CH:1]=O)O[CH:3]=[O:2]
bonds: broken C1–O2, C3–H4; formed C1–H4
barrier: 3.04 ± 0.02 eV
reaction energy: 0.30 ± 0.03 eV

reactant: BN1OCOC(=[O:2])[CH2:1]1
product: BN1OCOC([OH:2])=[CH:1]1
bonds: broken C1–H3; formed O2–H3
barrier: 3.09 ± 0.02 eV
reaction energy: 0.80 ± 0.02 eV

reactant: O=C1C[N:2]([BH2:1])[O:3]CO1
product: O=C1C[NH:2][BH:1][O:3]CO1
bonds: broken B1–H4, N2–O3; formed B1–O3, N2–H4
barrier: 3.17 ± 0.03 eV
reaction energy: -3.23 ± 0.02 eV

reactant: C=CC[C:1]#C[CH2:2][SiH:3](C)[NH2:4]
product: C=CC[CH:1]=C=[CH2:2].C[SiH:3]=[NH:4]
bonds: broken C2–Si3, N4–H5; formed C1–H5
barrier: 2.51 ± 0.03 eV
reaction energy: 2.41 ± 0.03 eV

reactant: C[SiH](N)C[C:4]#[C:3][CH2:2]C=[CH2:1]
product: C[SiH](N)C[C:4]1=[CH:3][CH:2]=C[CH2:1]1
bonds: broken C2–H5; formed C1–C4, C3–H5
barrier: 3.02 ± 0.03 eV
reaction energy: -1.38 ± 0.03 eV

reactant: C=C[CH2:1][C:2]#[C:3][CH2:4][SiH:5](C)N
product: C=C/[CH:1]=[CH:2]\[C:3](=[CH2:4])[SiH:5](C)N
bonds: broken C1–H6, C4–Si5; formed C2–H6, C3–Si5
barrier: 3.13 ± 0.03 eV
reaction energy: -0.52 ± 0.03 eV

reactant: C[SiH](N)C[C:3]#[C:2]CC=[CH2:1]
product: C[SiH](N)C[C:3]1=[CH:2]CC=[CH:1]1
bonds: broken C1–H4; formed C1–C3, C2–H4
barrier: 3.37 ± 0.03 eV
reaction energy: -1.41 ± 0.03 eV

reactant: CPC[CH2:1][N:2](C)[O:3]COCP
product: CPC/[CH:1]=[N:2]/C.PCOC[OH:3]
bonds: broken C1–H4, N2–O3; formed O3–H4
barrier: 2.42 ± 0.03 eV
reaction energy: -0.89 ± 0.03 eV

reactant: CN(OCOCP)[CH2:2]C[PH:1]C
product: CN(OCOCP)[CH:2]1C[PH2:1]1C
bonds: broken C2–H3; formed P1–C2, P1–H3
barrier: 3.60 ± 0.03 eV
reaction energy: 2.98 ± 0.03 eV